Calculated reaction path (gas phase, no zero-point energy; machine-learned potential, ±0.6 kcal/mol)

CS/C=C(\O)[Si](C)(C)Cl → CS.C[Si](C)(Cl)C=C=O (loss of methanethiol)

Start (Å)
C 2.66 -0.25 2.71
S 1.26 0.89 2.64
C 0.19 -0.00 1.56
C -0.04 0.43 0.31
O 0.56 1.54 -0.21
Si -1.16 -0.38 -0.95
C -2.47 0.81 -1.49
C -0.15 -1.02 -2.36
Cl -2.06 -1.99 -0.01
H 3.39 0.18 3.39
H 2.34 -1.22 3.09
H 3.11 -0.37 1.73
H -0.31 -0.89 1.93
H 1.15 1.90 0.48
H -3.13 0.36 -2.23
H -2.00 1.69 -1.93
H -3.07 1.13 -0.64
H 0.57 -1.77 -2.02
H -0.79 -1.48 -3.12
H 0.40 -0.20 -2.82

Saddle point (Å), 63.4 kcal/mol above the start
C 2.61 0.29 2.58
S 1.05 1.14 2.92
C -0.30 0.01 1.27
C 0.25 0.32 0.12
O 0.97 1.07 -0.54
Si -1.14 -0.63 -0.96
C -2.38 0.65 -1.44
C -0.14 -1.27 -2.38
Cl -2.12 -2.24 -0.13
H 3.45 0.87 2.94
H 2.57 -0.66 3.11
H 2.70 0.10 1.51
H -0.53 -0.92 1.75
H 1.17 2.06 1.95
H -3.01 0.29 -2.25
H -1.87 1.56 -1.77
H -3.02 0.90 -0.59
H 0.57 -2.03 -2.05
H -0.80 -1.72 -3.13
H 0.41 -0.45 -2.84

Product (Å), +4.9 kcal/mol from the start
C 3.20 0.70 2.84
S 1.60 1.53 3.00
C -0.44 -0.09 0.27
C 0.84 0.05 0.01
O 1.96 0.15 -0.29
Si -1.52 -0.88 -0.99
C -3.03 0.15 -1.29
C -0.55 -1.21 -2.53
Cl -2.19 -2.69 -0.26
H 3.99 1.30 3.28
H 3.12 -0.23 3.38
H 3.42 0.49 1.80
H -0.77 0.24 1.24
H 1.89 2.60 2.26
H -3.70 -0.34 -1.99
H -2.75 1.12 -1.71
H -3.57 0.32 -0.36
H 0.33 -1.82 -2.32
H -1.16 -1.74 -3.26
H -0.21 -0.27 -2.99

Changing bonds at start, saddle and product (Å; atoms numbered as listed): S2-C3 1.76, 2.41, 3.78; C4-Si6 1.87, 2.01, 2.73; O5-H14 0.97, 2.69, 3.54; S2-H14 2.38, 1.34, 1.34; C3-Si6 2.88, 2.48, 1.84